Isomers, calculated energies in kJ/mol (electronic energies, gas phase; best shapes found; from a machine-learned potential, ±3 kJ/mol)

| isomer | energy |
|---|---|
| COC(C)COC(=S)CO | 0 |
| COC(C)CO/C(S)=C\O | 45 |
| CO[C@H](C)CO[C@H]1S[C@H]1O | 51 |

| isomer | energy |
|---|---|
| C[C@H]1CS[C@@H](CS)N1 | 0 |
| CS[C@H]1CS[C@@H](C)N1 | 4 |
| C/C=N/C(CS)SC | 61 |
| C=CNC(CS)SC | 83 |

| isomer | energy |
|---|---|
| C=C=NC(C)(C)POC(=O)O | 0 |
| C#CNC(C)(C)POC(=O)O | 64 |
| C#CN1C(O)(O)OPC1(C)C | 99 |
| C=C=NC(O)(O)OPC(=C)C | 115 |

| isomer | energy |
|---|---|
| CCCC(=O)SN | 0 |
| CCCC(=S)ON | 160 |
| CCCC1(S)NO1 | 228 |
| CC/C=C(/S)ON | 231 |

| isomer | energy |
|---|---|
| C=C(C)/C=C(\C)C(N)(Br)SS | 0 |
| C=C(C)C1C(C)C(N)(Br)S1=S | 12 |
| C=C(C)CC1(C)S(=S)C1(N)Br | 31 |

| isomer | energy |
|---|---|
| N#C/C(=C\Cl)C(=O)SBBr | 0 |
| N#C[C@]1(Br)C(=O)SB[C@H]1Cl | 29 |
| N#C[C@]1(Br)C(=S)OB[C@H]1Cl | 34 |
| N#C[C@](Br)(C=O)[C@H](Cl)[B-]#[S+] | 62 |
| O=C1SBN=C2[C@@H](Cl)[C@@]12Br | 160 |